Computed reactions, easiest found (gas phase, no zero-point energy; products apart; closed-shell steps only)

reaction, barrier, reaction energy (kcal/mol)
S=CC1=C(Cl)OCOC1>>C=C(C=S)C(=O)Cl.C=O,32.4 ± 0.6,15.3 ± 0.6
S=CC1=C(Cl)OCOC1>>C=O.O=C(Cl)C1=CSC1,44.0 ± 0.6,12.4 ± 0.6
S=CC1=C(Cl)OCOC1>>S/C=C1\CO[C@@H]2O[C@]12Cl,86.9 ± 0.6,13.9 ± 0.6
C=C(C)C1CCCNC1=C>>CC1(C)CC2=NCCCC21,58.9 ± 0.7,-0.8 ± 0.7
C=C(C)C1CCCNC1=C>>C[C@@H]1CCC2=NCCC[C@H]21,76.2 ± 2.1,-21.5 ± 0.7
CCC(F)(CF)CP>>CC/C(=C\P)CF.F,58.5 ± 0.6,15.6 ± 0.6
CCC(F)(CF)CP>>C/C=C(\CF)CP.F,59.7 ± 0.6,15.3 ± 0.6
CCC(F)(CF)CP>>C/C=C(/CF)CP.F,60.6 ± 0.6,14.5 ± 0.6
CCC(F)(CF)CP>>CC/C(=C/F)CP.F,61.9 ± 0.6,14.2 ± 0.6
CCC(F)(CF)CP>>CC/C(=C\F)CP.F,62.4 ± 0.6,14.8 ± 0.6
CCC(F)(CF)CP>>CCC1(F)CPC1.F,85.3 ± 2.1,4.3 ± 0.6
C=CB/C(O)=C\C>>C=CC(=[OH+])/[BH-]=C/C,56.4 ± 0.6,19.6 ± 0.5
C=CB/C(O)=C\C>>C/C=C(/O)B1CC1,68.0 ± 0.6,10.9 ± 0.5
S=C(S)C1N=N1>>N#N.S=C=CS,28.1 ± 0.4,-43.7 ± 0.4
S=C(S)C1N=N1>>S=C([S-])C1N=[NH+]1,45.1 ± 0.4,40.7 ± 0.6
S=C(S)C1N=N1>>C1=NN1.S=C=S,51.5 ± 0.5,19.5 ± 0.4
N[C@@H]1C[C@H](Cl)OC1=S>>NC(CC=O)C(=S)Cl,47.5 ± 0.6,11.6 ± 0.6
N[C@@H]1C[C@H](Cl)OC1=S>>Cl.NC1C=COC1=S,49.4 ± 0.6,19.2 ± 0.6
N[C@@H]1C[C@H](Cl)OC1=S>>S[C@@]12N[C@@H]1C[C@H](Cl)O2,57.5 ± 0.6,25.4 ± 0.6
N[C@@H]1C[C@H](Cl)OC1=S>>O[C@@H](Cl)C[C@H]1NC1=S,70.9 ± 0.6,31.1 ± 0.6
N[C@@H]1C[C@H](Cl)OC1=S>>NC(C=S)CC(=O)Cl,76.7 ± 0.6,4.7 ± 0.6